Lowest calculated barriers found (electronic energies, gas phase; reactants and products apart; closed-shell steps only)

From CNCNC=O.OC#CCCS
- CNC/N=C\O/C(O)=C/CCS: Ea = 199 ± 4 kJ/mol, ΔE = -108 ± 4 kJ/mol  (addition)
- CNCN(C=O)C(O)[C-]1CC[SH+]1: Ea = 323 ± 9 kJ/mol, ΔE = 68 ± 4 kJ/mol

From O=COC=O
- O=CO.[C-]#[O+]: Ea = 131 ± 1 kJ/mol, ΔE = -7 ± 1 kJ/mol  (loss of carbon monoxide)
- C=O.O=C=O: Ea = 238 ± 1 kJ/mol, ΔE = -20 ± 1 kJ/mol  (loss of formaldehyde)

From CC1(C)NCC1Cl
- C=N.CC(C)=CCl: Ea = 266 ± 9 kJ/mol, ΔE = 69 ± 2 kJ/mol  (retro-[2+2] cycloaddition)
- C=C(C)C(Cl)CN: Ea = 268 ± 2 kJ/mol, ΔE = -22 ± 2 kJ/mol
- CC1(C)C=CN1.Cl: Ea = 276 ± 2 kJ/mol, ΔE = 96 ± 2 kJ/mol  (loss of hydrogen chloride)
- CC1(C)CC(Cl)N1: Ea = 292 ± 2 kJ/mol, ΔE = -16 ± 2 kJ/mol
- CC1(C)[NH2+]C[C-]1Cl: Ea = 320 ± 2 kJ/mol, ΔE = 256 ± 2 kJ/mol  (hydrogen shift)
- C[C@@H]1CNC[C@H]1Cl: Ea = 417 ± 2 kJ/mol, ΔE = -62 ± 2 kJ/mol

From F[C@@H](Cl)[C@H]1CO1
- F[C@@H]1OC[C@@H]1Cl: Ea = 251 ± 2 kJ/mol, ΔE = -35 ± 2 kJ/mol
- CC(=O)C(F)Cl: Ea = 260 ± 9 kJ/mol, ΔE = -110 ± 2 kJ/mol
- OC/C=C(\F)Cl: Ea = 301 ± 2 kJ/mol, ΔE = -38 ± 2 kJ/mol
- F[C@H]1CO[C@@H]1Cl: Ea = 302 ± 2 kJ/mol, ΔE = -15 ± 2 kJ/mol
- Cl.F/C=C1\CO1: Ea = 317 ± 2 kJ/mol, ΔE = 132 ± 2 kJ/mol  (loss of hydrogen chloride)
- Cl/C=C1/CO1.F: Ea = 329 ± 2 kJ/mol, ΔE = 93 ± 2 kJ/mol  (loss of hydrogen fluoride)
- FCO/C=C/Cl: Ea = 333 ± 2 kJ/mol, ΔE = -26 ± 2 kJ/mol